Lowest calculated barriers found (electronic energies, gas phase; products apart; ±0.7 kcal/mol)

reactant: COC(=O)CC(=O)N=[N+]=[N-]
product: COC(=O)Cc1nnno1
reaction energy: 13.3 kcal/mol
barrier: 19.6 kcal/mol

reactant: COC(=O)CC(=O)N=[N+]=[N-]
product: COC(=O)CN=C=O.N#N
reaction energy: -54.4 kcal/mol
barrier: 28.1 kcal/mol

reactant: COC(=O)CC(=O)N=[N+]=[N-]
product: COC(=O)C=C=O.[N-]=[N+]=N
reaction energy: 27.9 kcal/mol
barrier: 58.0 kcal/mol

reactant: COC(=O)CC(=O)N=[N+]=[N-]
product: CO/C(O)=C/C(=O)N=[N+]=[N-]
reaction energy: 6.6 kcal/mol
barrier: 63.0 kcal/mol

reactant: COC(=O)CC(=O)N=[N+]=[N-]
product: COC1(N=[N+]=[N-])CC(=O)O1
reaction energy: 22.1 kcal/mol
barrier: 68.5 kcal/mol

reactant: COC(=O)CC(=O)N=[N+]=[N-]
product: COC(=O)C/N=N\N=C=O
reaction energy: 18.7 kcal/mol
barrier: 73.1 kcal/mol